Reactions found by calculation (electronic energies, gas phase; reactants and products apart; machine-learned potential, ±3 kJ/mol)

CO[C:1](COc1ccccc1)=[O:2].C[OH:3] → CO[C:1](COc1ccccc1)([OH:2])[O:3]C (addition): broken O3–H4; formed C1–O3, O2–H4; barrier 161 kJ/mol; ΔE -9 kJ/mol

COC(=O)COc1c[cH:1]cc[cH:2]1.O[CH3:3] → COC(=O)COC1=C[CH:1]([CH2:3]O)C=C[CH2:2]1 (addition): broken C3–H4; formed C1–C3, C2–H4; barrier 311 kJ/mol; ΔE +27 kJ/mol

---

C[C:1](=O)[O:2]Cc1ccncc1.C[OH:3] → C[C:1](=O)[O:3]C.c1cc(C[OH:2])ccn1 (exchange): broken C1–O2, O3–H4; formed C1–O3, O2–H4; barrier 165 kJ/mol; ΔE -5 kJ/mol

CC(=O)OCc1ccn[cH:1][cH:2]1.C[OH:3] → CC(=O)OCC1=CC=N[CH:1]([O:3]C)[CH2:2]1 (addition): broken O3–H4; formed C1–O3, C2–H4; barrier 262 kJ/mol; ΔE +43 kJ/mol

CC(=O)OC[c:1]1ccnc[cH:2]1.C[OH:3] → CC(=O)OC[C@@H:1]1C=CN=C[C@H:2]1[O:3]C (addition): broken O3–H4; formed C1–H4, C2–O3; barrier 297 kJ/mol; ΔE +74 kJ/mol

---

C[C:1](OCCF)=[O:2].C[OH:3] → C[C:1](OCCF)([OH:2])[O:3]C (addition): broken O3–H4; formed C1–O3, O2–H4; barrier 166 kJ/mol; ΔE +4 kJ/mol

C[C:1](=O)[O:2]CCF.C[OH:3] → C[C:1](=O)[O:3]C.FCC[OH:2] (exchange): broken C1–O2, O3–H4; formed C1–O3, O2–H4; barrier 170 kJ/mol; ΔE -10 kJ/mol

C[C:1](=O)[O:2]CCF.O[CH3:3] → C[C:1](=O)[CH2:3]O.FCC[OH:2] (exchange): broken C1–O2, C3–H4; formed C1–C3, O2–H4; barrier 313 kJ/mol; ΔE +30 kJ/mol